Isomers, calculated energies in kcal/mol (gas phase, electronic energies; best shapes found; from a machine-learned potential, ±0.5 kcal/mol)

CC/C(C)=C1/CCCS1 < C=C(CC)C1CCCS1 < CC[C@H]1C[C@]12CCCS2 < CCC1C/C1=C/CCS
0.0, 4.7, 12.0, 38.8

---

CC[C@]1(C)CO[C@@H]1C < C=C(CC)C(C)OC < CC[C@]1(C)C[C@@H]1OC
0.0, 1.0, 9.4

---

COC1CCC(=N)C1 < C=C(CC(C)=N)OC < C=C(N)CC(=C)OC < COC1(C)CC(=N)C1
0.0, 10.4, 13.1, 17.4

---

C=C1CCCNCC1 < CC12CCCN1CC2 < C[C@]12CCNC[C@H]1C2 < C[C@]12CCCN[C@H]1C2 < C=NCCCC(=C)C < C=NCCC(=C)CC
0.0, 2.1, 2.4, 2.9, 10.9, 11.9

---

NC1([SiH3])C=NCC1 < C/N=C/CC(=N)[SiH3] < C=N/C=C/C(N)[SiH3] < C=N[C@H]1C[C@@]1(N)[SiH3] < C/N=C/CC(N)=[SiH2] < C=N[C-]1CC1([NH3+])[SiH3]
0.0, 13.9, 19.8, 24.7, 31.8, 88.7

---

C1CSC2(C1)CC2 < C=C(C)CCC=S < C[C@H]1S[C@@]2(C)C[C@@H]12 < CC1(CC=S)CC1 < C=CSC1(C)CC1
0.0, 6.3, 11.7, 12.7, 14.1